Easiest reactions found, calculated (electronic energies, gas phase; reactants and products apart; closed-shell steps only; from a machine-learned potential)

From C[C@H]1ON[C@H]1O

| product | barrier (kJ/mol) | reaction energy (kJ/mol) | kind |
|---|---|---|---|
| CC(C=O)ON | 166 ± 2 | -39 ± 2 |  |
| CC=O.N=CO | 167 ± 9 | -171 ± 2 | retro-[2+2] cycloaddition |
| CC1C=NO1.O | 249 ± 2 | 29 ± 2 | loss of water |

* * *

From C=C1CC=C1C=S

| product | barrier (kJ/mol) | reaction energy (kJ/mol) | kind |
|---|---|---|---|
| C=C=C(C=C)C=S | 168 ± 2 | 19 ± 2 | ring opening |
| C=C1C=C/C1=C\S | 286 ± 2 | 17 ± 2 | [1,5] hydrogen shift |
| CC1=CC=C1C=S | 339 ± 2 | 105 ± 9 | [1,3] hydrogen shift |
| C[C@]12C[C@@H]1C2=C=S | 350 ± 2 | 124 ± 2 |  |

* * *

From CCCC/C(Cl)=N/C

| product | barrier (kJ/mol) | reaction energy (kJ/mol) | kind |
|---|---|---|---|
| C=C(Cl)NC.C=CC | 256 ± 2 | 150 ± 2 | loss of propene |
| CCC/C=C(/Cl)NC | 305 ± 2 | 49 ± 2 | [1,3] hydrogen shift |
| C/N=C/CCC(C)Cl | 323 ± 2 | 20 ± 2 |  |
| C/N=C/CCCCCl | 342 ± 2 | 32 ± 2 |  |
| CNC1(Cl)CCCC1 | 392 ± 2 | -37 ± 2 |  |
| C=C.CC/C(Cl)=N/C | 400 ± 9 | 108 ± 2 | loss of ethylene |

* * *

From CC(=O)OC1CCON1

| product | barrier (kJ/mol) | reaction energy (kJ/mol) | kind |
|---|---|---|---|
| C1=NOCC1.CC(=O)O | 95 ± 3 | 15 ± 3 | loss of acetic acid |

* * *

From C[C@H]([SiH3])[C@@H]1SC[C@](C)(F)[C@@H]1C

| product | barrier (kJ/mol) | reaction energy (kJ/mol) | kind |
|---|---|---|---|
| CC1=CS[C@@H]([C@H](C)[SiH3])[C@H]1C.F | 259 ± 3 | 56 ± 3 | loss of hydrogen fluoride |
| C=C1CS[C@@H]([C@H](C)[SiH3])[C@H]1C.F | 269 ± 3 | 74 ± 3 | loss of hydrogen fluoride |
| CC[C@@H]1SC[C@](C)(F)[C@@H]1C[SiH3] | 369 ± 3 | -3 ± 3 |  |

* * *

From C=C(N)/N=N/C.N#CC(N)Cl

| product | barrier (kJ/mol) | reaction energy (kJ/mol) | kind |
|---|---|---|---|
| C/N=N/C(=N)CC(=N)C(N)Cl | 80 ± 3 | -52 ± 3 | addition |
| C=C(/N=N/C)NC(=N)C(N)Cl | 216 ± 3 | -66 ± 3 | addition |

* * *

From C[C@H]1[C@H](CS)C1(C)C

| product | barrier (kJ/mol) | reaction energy (kJ/mol) | kind |
|---|---|---|---|
| CC(C)[C@@H](C)[C@@H]1CS1 | 238 ± 2 | -35 ± 2 |  |
| C=C(C)C(CC)CS | 320 ± 9 | -20 ± 2 |  |

* * *

From C=CCP(C)N.CO/C(F)=C\F

| product | barrier (kJ/mol) | reaction energy (kJ/mol) | kind |
|---|---|---|---|
| CO[C@H](F)[C@H](F)C/C=C/P(C)N | 169 ± 4 | -150 ± 4 | addition |